O=Cc1ccc(C(F)(F)F)cc1 with 8 partners: lowest computed barriers found (electronic energies, gas phase; reactants and products apart; closed-shell steps only; ±1.1 kcal/mol)

- formonitrile oxide → FC(F)(F)c1ccc(C2OC=NO2)cc1 (barrier 14.6 kcal/mol, reaction energy -32.1 kcal/mol)
- diazomethane → O=CC1=C[C@H]2N=NC[C@@]2(C(F)(F)F)C=C1 (barrier 21.8 kcal/mol, reaction energy -6.6 kcal/mol)
- cyclopentadiene → O=C[C@]12C=CC(C(F)(F)F)=C[C@H]1[C@@H]1C=C[C@H]2C1 (barrier 25.5 kcal/mol, reaction energy 5.1 kcal/mol)
- hydrazine → NNC(O)c1ccc(C(F)(F)F)cc1 (barrier 28.0 kcal/mol, reaction energy -13.5 kcal/mol)
- hydrogen sulfide → O/C=C1/C=CC(C(F)(F)F)=CC1S (barrier 33.0 kcal/mol, reaction energy 14.6 kcal/mol)
- methyl vinyl ether → CO[C@H]1C[C@@]2(C=O)C=C[C@]1(C(F)(F)F)C=C2 (barrier 40.2 kcal/mol, reaction energy 6.1 kcal/mol)
- phosphine → FC(F)(F)c1ccc(COP)cc1 (barrier 61.6 kcal/mol, reaction energy -16.3 kcal/mol)
- acetic acid → CC(=O)OC=O.FC(F)(F)c1ccccc1 (barrier 70.2 kcal/mol, reaction energy 6.2 kcal/mol)